Easiest reactions found, calculated (electronic energies, gas phase; relative to separate molecules; products apart, ions in contact; closed-shell steps only)

CNC(OOBr)C1CC1
→ C/[NH+]=C(\OO)C1CC1.[Br-]: activation energy 1.18 ± 0.09 eV; energy change -1.43 ± 0.03 eV  (loss of bromide)
→ OOC(NCBr)C1CC1: activation energy 1.94 ± 0.09 eV; energy change -1.53 ± 0.03 eV
→ CN[C@@H]1O[C@H]1CCOBr: activation energy 2.80 ± 0.09 eV; energy change -2.11 ± 0.03 eV

---

C[C@@H]1O[C@H]([SiH3])N2OC=C12
→ C[C@@H]1O[C@H]([SiH3])N=C1C=O: activation energy 0.26 ± 0.03 eV; energy change -3.28 ± 0.03 eV  (ring opening)

---

C=NC1=CCN1.ClCN1CCN1
→ ClCN1CC(C/N=C2\CCN2)N1: activation energy 1.86 ± 0.09 eV; energy change -1.81 ± 0.04 eV  (addition)
→ C[N-]C1=CCN1.Cl/C=[N+]1/CCN1: activation energy 2.34 ± 0.09 eV; energy change +2.04 ± 0.09 eV  (hydrogen transfer between molecules)

---

C[C@@H]1CC(=O)[C@H](F)C(=S)O1
→ C=CCC(=O)C(F)C(=O)S: activation energy 1.97 ± 0.03 eV; energy change +0.25 ± 0.03 eV
→ CC1CC(=O)C(F)=C(S)O1: activation energy 2.57 ± 0.03 eV; energy change 0.00 ± 0.03 eV
→ C[C@@H]1CC(=O)[C@H](F)C(=O)S1: activation energy 2.77 ± 0.09 eV; energy change -0.56 ± 0.03 eV  ([1,3] shift of a group)
→ CC(C=C=O)O/C(S)=C/F: activation energy 2.87 ± 0.03 eV; energy change +1.40 ± 0.03 eV
→ CC(=O)CC(=O)C(F)C=S: activation energy 2.95 ± 0.03 eV; energy change +0.28 ± 0.03 eV
→ C/C=C/C(=O)C(F)C(O)=S: activation energy 3.07 ± 0.03 eV; energy change +0.18 ± 0.03 eV
→ C[C@@H]1C=C(O)[C@H](F)C(=S)O1: activation energy 3.17 ± 0.03 eV; energy change +0.31 ± 0.03 eV  ([1,3] hydrogen shift)
→ CC1CC(O)=C(F)C(=S)O1: activation energy 3.26 ± 0.03 eV; energy change -0.07 ± 0.03 eV  ([1,3] hydrogen shift)

---

CC[C@@](C)(SS)[C@@H](Cl)CO
→ CCC(C)(/C=C/O)SS.Cl: activation energy 2.75 ± 0.03 eV; energy change +0.68 ± 0.03 eV  (loss of hydrogen chloride)
→ C=C(Cl)C(C)(CC)SS.O: activation energy 3.44 ± 0.03 eV; energy change +0.55 ± 0.03 eV  (loss of water)
→ CC[C-](C(Cl)CO)[S+](C)S: activation energy 3.61 ± 0.03 eV; energy change +1.87 ± 0.03 eV  ([1,2] shift of a group)
→ C=O.CCC(C)(CCl)SS: activation energy 4.18 ± 0.03 eV; energy change +0.82 ± 0.03 eV  (loss of formaldehyde)

---

O=C/C=C/CS.O=C1CCCN1
→ OC(/C=C/CS)OC1=NCCC1: activation energy 0.67 ± 0.04 eV; energy change +0.03 ± 0.04 eV  (addition)

---

C/N=C1/CCN1.C=C1CC1N=O
→ CN(C1=NCC1)[C@@]1(C)C[C@@H]1N=O: activation energy 1.44 ± 0.04 eV; energy change -1.48 ± 0.04 eV  (addition)
→ CN(C[C@@H]1C[C@@H]1N=O)C1=NCC1: activation energy 1.49 ± 0.04 eV; energy change -1.41 ± 0.04 eV  (addition)
→ C=N[C@@]1([C@@]2(C)C[C@@H]2N=O)CCN1: activation energy 1.53 ± 0.04 eV; energy change -1.29 ± 0.04 eV  (addition)
→ CN(C1=CCN1)[C@@]1(C)C[C@@H]1N=O: activation energy 1.91 ± 0.04 eV; energy change -0.85 ± 0.04 eV  (addition)

---

CC/C=C(\C)OC(C)(C)O
→ CC(C)=O.CCCC(C)=O: activation energy 1.20 ± 0.02 eV; energy change -0.23 ± 0.02 eV  (loss of acetone)
→ C=C(C)O.CCCC(C)=O: activation energy 1.98 ± 0.02 eV; energy change +0.24 ± 0.02 eV
→ C=C(C)O/C(C)=C/CC.O: activation energy 2.89 ± 0.02 eV; energy change +0.77 ± 0.02 eV  (loss of water)
→ CC[C@@H]1OC(C)(C)O[C@H]1C: activation energy 2.99 ± 0.02 eV; energy change -0.57 ± 0.02 eV

---

CS/C(C=S)=C(/C)N
→ C=C(N)/C(=C\S)SC: activation energy 1.15 ± 0.03 eV; energy change +0.47 ± 0.02 eV  ([1,5] hydrogen shift)
→ CS/C=C(\[S-])C(C)=[NH2+]: activation energy 2.41 ± 0.02 eV; energy change +0.50 ± 0.02 eV  ([1,4] shift of a group)
→ CSC1=CSCC1N: activation energy 2.81 ± 0.02 eV; energy change -0.11 ± 0.03 eV
→ C.CC(=N)C(=S)C=S: activation energy 3.05 ± 0.02 eV; energy change +1.21 ± 0.02 eV  (loss of methane)
→ C.C=C(N)C(=S)C=S: activation energy 3.67 ± 0.02 eV; energy change +1.19 ± 0.02 eV  (loss of methane)

---

CC1(C)N[C@@H]1[C@@H](F)S
→ CC1(C)NC1C=S.F: activation energy 2.01 ± 0.02 eV; energy change +0.38 ± 0.02 eV  (loss of hydrogen fluoride)
→ CC1(C)[NH2+][C-]1C(F)S: activation energy 2.77 ± 0.02 eV; energy change +1.95 ± 0.02 eV  ([1,2] hydrogen shift)
→ CC(C)(S)[C@@H]1N[C@H]1F: activation energy 2.95 ± 0.02 eV; energy change +0.04 ± 0.02 eV
→ CC1(C)N/C1=C/S.F: activation energy 3.00 ± 0.03 eV; energy change +0.88 ± 0.02 eV  (loss of hydrogen fluoride)
→ CC(C)=NCC(F)S: activation energy 3.13 ± 0.02 eV; energy change -0.50 ± 0.02 eV
→ C=C(C)[C@H](N)[C@@H](F)S: activation energy 3.67 ± 0.02 eV; energy change -0.27 ± 0.02 eV

---

C=C/C(C)=C(\CO)N=C
→ C=NC(=C\O)/C(C)=C\C: activation energy 1.49 ± 0.03 eV; energy change -0.40 ± 0.03 eV  ([1,5] hydrogen shift)
→ C=NC1=C(C)C(C)OC1: activation energy 2.40 ± 0.03 eV; energy change -0.52 ± 0.03 eV
→ C=CC(C)=C=NC.C=O: activation energy 2.56 ± 0.03 eV; energy change +1.04 ± 0.03 eV  (loss of formaldehyde)
→ C=NC1=C(C)CCOC1: activation energy 2.75 ± 0.03 eV; energy change -0.47 ± 0.03 eV
→ C/C=C(/C)C1(CO)C=N1: activation energy 3.74 ± 0.03 eV; energy change +0.68 ± 0.03 eV

---

ClC1OCCO1.N#CCC(=N)Cl
→ N#CC[C@@]1(Cl)N[C@H](Cl)OCCO1: activation energy 3.38 ± 0.04 eV; energy change -0.60 ± 0.04 eV